Easiest reactions found, calculated (gas phase, no zero-point energy; reactants and products apart; closed-shell steps only; machine-learned potential)

Start: C=C(C=S)CN.CC1OC=CS1
1. C[C@@H]1O[C@@H]2SC=C(CN)C[C@@H]2S1; Ea = 69 ± 4 kJ/mol, ΔE -168 ± 4 kJ/mol
2. C[C@@H]1[O+]=C[C@H](C/C(=C/[S-])CN)S1; Ea = 106 ± 9 kJ/mol, ΔE 90 ± 9 kJ/mol

Start: C[C@@H](N)[C@H]1C[C@@H]1CN
1. C=C(CCN)C(C)N; Ea = 302 ± 9 kJ/mol, ΔE -21 ± 2 kJ/mol
2. C=C[C@H]1C[C@@H]1CN.N; Ea = 314 ± 2 kJ/mol, ΔE 68 ± 2 kJ/mol
3. C[C@@H](N)[C@H]1C[C-]1C[NH3+]; Ea = 325 ± 2 kJ/mol, ΔE 292 ± 2 kJ/mol
4. CC=N.NCC1CC1; Ea = 423 ± 2 kJ/mol, ΔE 84 ± 2 kJ/mol
5. C=N.CC(N)C1CC1; Ea = 433 ± 2 kJ/mol, ΔE 98 ± 2 kJ/mol